Easiest reactions found, calculated (gas phase, no zero-point energy; reactants and products apart; from a machine-learned potential)

C1O[C@H]2OC[C@@H]12.CC(C)(Br)C=N
- CC(C)(Br)/C=N\C[C@@H]1CO[C@@H]1O: Ea = 229 ± 4 kJ/mol; ΔE = -130 ± 4 kJ/mol

---

CC1=C2NC12C=O.N=C(N)CS
- C[C@@]1(C(N)(N)CS)C2=N[C@@]21C=O: Ea = 79 ± 4 kJ/mol; ΔE = -51 ± 4 kJ/mol

---

C1=C(C2CC2)C1.NCC(O)PCl
- NC[C@@H](O)P(Cl)[C@H]1C[C@@H]1C1CC1: Ea = 62 ± 4 kJ/mol; ΔE = -227 ± 4 kJ/mol
- NCC(O)[PH]1(Cl)CC=C1C1CC1: Ea = 163 ± 4 kJ/mol; ΔE = -158 ± 4 kJ/mol
- NC[C@@H](O[C@H]1C[C@@H]1C1CC1)PCl: Ea = 220 ± 4 kJ/mol; ΔE = -141 ± 4 kJ/mol

---

N#CC(=O)OC=S
- N#CC(=O)SC=O: Ea = 83 ± 2 kJ/mol; ΔE = -21 ± 2 kJ/mol
- [C-]#[N+]C(=O)OC=S: Ea = 213 ± 2 kJ/mol; ΔE = 68 ± 2 kJ/mol
- O=C=C=NSC=O: Ea = 223 ± 2 kJ/mol; ΔE = 179 ± 2 kJ/mol
- N=C=C=O.O=C=S: Ea = 247 ± 2 kJ/mol; ΔE = 93 ± 2 kJ/mol
- N#C[C@@]12OS[C@@H]1O2: Ea = 354 ± 9 kJ/mol; ΔE = 217 ± 2 kJ/mol